Calculated barriers (electronic energies, gas phase; relative to separate molecules; closed-shell steps only; from a machine-learned potential)

Reactant: C=NOSCO.OB1CCO1
Product: C=NOSCO.CCOB=O
Barrier: 1.77 ± 0.03 eV


Reactant: C/N=C(/Cc1ccc(F)cc1)OC
Product: C.C=NC(=O)Cc1ccc(F)cc1
Barrier: 3.03 ± 0.04 eV

Reactant: C/N=C(/Cc1ccc(F)cc1)OC
Product: C/N=C/Cc1ccc(F)cc1.C=O
Barrier: 3.43 ± 0.04 eV


Reactant: CO/C(C)=N/Cc1ccccc1
Product: C=NC(=C)OC.c1ccccc1
Barrier: 3.12 ± 0.04 eV

Reactant: CO/C(C)=N/Cc1ccccc1
Product: CO/C(C)=[NH+]/[CH-]c1ccccc1
Barrier: 3.43 ± 0.04 eV

Reactant: CO/C(C)=N/Cc1ccccc1
Product: CO[C@@]1(C)N=C[C@H]2C=CC=C[C@@H]21
Barrier: 4.41 ± 0.10 eV


Reactant: C=C(C)C/N=C(\C)OC
Product: C=C(OC)N1CC1(C)C
Barrier: 2.31 ± 0.03 eV

Reactant: C=C(C)C/N=C(\C)OC
Product: C=C1CNC(C)(OC)C1
Barrier: 2.91 ± 0.03 eV

Reactant: C=C(C)C/N=C(\C)OC
Product: CO/C(C)=N/[C@@H]1C[C@H]1C
Barrier: 3.03 ± 0.03 eV

Reactant: C=C(C)C/N=C(\C)OC
Product: CO[C@@]1(C)C[C@@H](C)C=N1
Barrier: 3.54 ± 0.09 eV


Reactant: N#C/C=C/ON.N[C@@]12C[C@@H]1CS2
Product: N=C=C[C@H](ON)[C@@H]1S[C@]2(N)C[C@H]12
Barrier: 3.64 ± 0.04 eV


Reactant: OC/N=C\C1=COCO1
Product: C=O.N=CC1=COCO1
Barrier: 1.93 ± 0.03 eV

Reactant: OC/N=C\C1=COCO1
Product: C=N/C=C1/OCOC1O
Barrier: 2.03 ± 0.03 eV